Computed reactions, easiest found (gas phase, electronic energies; reactants and products apart; closed-shell steps only)

Reactions of C=[N+](C)[O-].O=C(Cl)CCCO
- C=NO.COCCCC(=O)Cl: barrier 69.4 ± 0.8 kcal/mol; energy change -2.2 ± 0.8 kcal/mol

Reactions of Cl.O=C(Cl)CCCl
- OC(Cl)(Cl)CCCl: barrier 36.0 ± 0.5 kcal/mol; energy change 0.0 ± 0.5 kcal/mol  (addition)

Reactions of CC(C)OC=S.N=c1occn1O
- CC(C)OC(S)/N=c1\occn1O: barrier 32.9 ± 0.9 kcal/mol; energy change -3.7 ± 0.9 kcal/mol  (addition)

Reactions of CBC.O=C(Cl)CCCl
- CB(C)OC(Cl)CCCl: barrier 9.7 ± 0.6 kcal/mol; energy change -49.2 ± 0.6 kcal/mol  (addition)
- CB(C)Cl.O=CCCCl: barrier 10.7 ± 0.6 kcal/mol; energy change -28.3 ± 0.6 kcal/mol
- CBOC(C)(Cl)CCCl: barrier 23.2 ± 0.7 kcal/mol; energy change -40.2 ± 0.6 kcal/mol
- CB(C)C(Cl)CC(=O)Cl.[H][H]: barrier 31.9 ± 0.6 kcal/mol; energy change +0.2 ± 0.6 kcal/mol

Reactions of C=[N+](C)[O-].O=C(Cl)CCF
- CN(CCl)OC(=O)CCF: barrier 9.0 ± 0.7 kcal/mol; energy change -25.5 ± 0.7 kcal/mol
- CN1COC(Cl)(CCF)O1: barrier 9.5 ± 0.7 kcal/mol; energy change -13.6 ± 0.8 kcal/mol  ([3+2] cycloaddition)
- C=[N+]([O-])CC(O)(Cl)CCF: barrier 28.0 ± 0.7 kcal/mol; energy change -10.6 ± 0.7 kcal/mol  (addition)

Reactions of CS[C@@]1(CN(C)C)C[C@@H]1Cl
- CS/C(=C\N(C)C)C(C)Cl: barrier 62.1 ± 2.1 kcal/mol; energy change -11.5 ± 0.7 kcal/mol